Loss of chloromethane, calculated barrier and reaction energy (gas phase, no zero-point energy; products apart; closed-shell steps only; machine-learned potential)

(barrier, reaction energy; eV)
CSSN(C)C(=O)Cl | CCl.CSSN=C=O | 3.64 ± 0.02 | 0.75 ± 0.02
C[C@@H]1C[C@H](Cl)N(C)C1=O | CC1CC=NC1=O.CCl | 3.93 ± 0.03 | 1.30 ± 0.03
CC(C)C#CNC(C)CCl | C/C=N\C#CC(C)C.CCl | 3.73 ± 0.09 | 0.84 ± 0.03
C=C[C@@H](C)[C@@](C)(CCl)C(C)C | C=C/C(C)=C(\C)C(C)C.CCl | 3.90 ± 0.09 | 0.68 ± 0.03
CNCC(C)(O)CCl | CCl.CNCC(C)=O | 4.00 ± 0.02 | 0.63 ± 0.02